Substituent effects on [R]C=CC with hydroxide (hydrogen transfer between molecules), calculated (gas phase, no zero-point energy; relative to the pair in contact; products in contact; lowest routes found; machine-learned potential)

R = difluoromethyl: C/C=C/C(F)F.[OH-] → C/C=[C-]/C(F)F.O

R,barrier / kJ/mol,reaction energy / kJ/mol
allyl,43 ± 1,39 ± 1
H,41 ± 1,39 ± 1
4-pyridyl,37 ± 3,14 ± 3
difluoromethyl,37 ± 2,20 ± 2
isopropyl,35 ± 1,33 ± 1
4-chlorophenyl,43 ± 3,27 ± 3